Computed reactions and their energies (electronic energies, gas phase; relative to separate molecules; products apart, ions in contact; closed-shell steps only)

product, reaction energy (kJ/mol)

# [BH3-]/[O+]=C(\C)OC(=O)CC(=O)OC
COC(=O)CC1=[O+]C(C)O[BH2-]O1	-157 ± 4
BOC(=C)OC(=O)CC(=O)OC.[H][H]	34 ± 4  (loss of hydrogen)
[BH3-]/[O+]=C(\C)O/C(O)=C\C(=O)OC	57 ± 4  ([1,3] hydrogen shift)
B.COC(=O)CC(=O)OC.[C-]#[O+]	130 ± 4

# C=CC(S)NN.CN=C=NS
C=CC(NN)S/C(=N\S)NC	-117 ± 3  (addition)
C=N/C(CCC(S)NN)=N/S	-115 ± 3  (addition)
C/N=C(\N=S)[C@H](C)[C@H](S)NN	-39 ± 9  (addition)

# C/C(C#N)=C/Br
C=C(C#N)CBr	4 ± 2  ([1,3] hydrogen shift)
C/C=C(/Br)C#N	6 ± 2
N=C1C/C1=C/Br	203 ± 2

# CCCC/C(C)=N/[SiH2]C
CCC/C=C(/C)N[SiH2]C	-5 ± 3  ([1,3] hydrogen shift)
C=C=N[SiH2]C.CCCC	107 ± 3
C=C.CC/C(C)=N/[SiH2]C	107 ± 3  (loss of ethylene)

# CB(P)OC=S.NC(F)=C=CO
CB(P)OC=S.N=C(F)/C=C/O	-122 ± 4
CB(P)OCSC(N)(F)C#CO	-24 ± 4  (addition)

# C/C(CO)=C1/CNC(C)C1
C.C/C(CO)=C1\CC=NC1	50 ± 3  (loss of methane)
C=NC(C)C/C=C(\C)CO	54 ± 3

# C=C1CO/C(=N\S)CC1=C
C=C1CC(=O)N(S)CC1=C	-55 ± 3  ([3,3] sigmatropic shift)
C=C1CO[C@]2(N=S)C[C@]12C	130 ± 9
C=C(C=C=NS)C(=C)CO	123 ± 3

# O=C(S)C1BC1
SC1=CCBO1	-203 ± 2  ([1,3] shift of a group)
OC(=[SH+])C1[BH-]=C1	93 ± 2  ([1,4] hydrogen shift)
B/C=C/C(=O)S	-33 ± 2
C=CBC(=O)S	-53 ± 2
O=C=C1BC1.S	89 ± 2  (loss of hydrogen sulfide)

# C1CPCNO1.N=NCC(=O)F
F.N=NCC(=O)N1CPCCO1	-14 ± 4
N=NCC(O)(F)P1CCONC1	-33 ± 4  (addition)

# CC1=C(Br)CSC1F
Cc1cscc1Br.F	-22 ± 2  (loss of hydrogen fluoride)
C/C(=C\F)C1(Br)CS1	90 ± 2  ([1,3] shift of a group)
Cc1c(Br)csc1F.[H][H]	104 ± 2  (loss of hydrogen)
C/C(=C\F)C(Br)C=S	95 ± 2
C=C(Br)C(C)C(F)=S	65 ± 2
C[C@]1(Br)C=CS[C@H]1F	15 ± 2

# CS/C(F)=N\O.SCC1(S)CC1
CS/C(=N\O)SCC1(S)CC1.F	-46 ± 4
CS/C(=N\O)SC1(CS)CC1.F	-42 ± 4

# C=CNPC.C=N[C@H]1S[C@H]1C
CP/N=C/CCN[C@H]1S[C@H]1C	-89 ± 3  (addition)
C/N=C/C(C)[S-].C=C/[NH+]=P\C	91 ± 9